Easiest reactions found, calculated (electronic energies, gas phase; products apart; from a machine-learned potential, ±0.7 kcal/mol)

{
 "reactant": "CO/C(C)=C/C(C)(F)SC",
 "reactions_kcal_mol": [
  {
   "product": "C=C(/C=C(\\C)OC)SC.F",
   "reaction_energy": 16.6,
   "barrier": 44.2,
   "type": "loss of hydrogen fluoride"
  },
  {
   "product": "C=S.COC(C)/C=C(/C)F",
   "reaction_energy": 29.6,
   "barrier": 49.2
  },
  {
   "product": "C=C(/C=C(/C)F)OC.CS",
   "reaction_energy": 22.8,
   "barrier": 51.8,
   "type": "loss of methanethiol"
  }
 ]
}